Isomers by computed energy, kcal/mol (gas phase, no zero-point energy; best shapes found; machine-learned potential, ±0.6 kcal/mol)

| isomer | energy |
|---|---|
| BC(=C(C)C)/C(C)=C/S | 0.0 |
| BC1=C(C)C(S)C1(C)C | 2.5 |
| B/C(=C(\C)C=S)C(C)C | 3.0 |
| B[C@H]1C(C)(C)[C@@H]2S[C@]12C | 7.7 |